Computed reactions and their energies (electronic energies, gas phase; products apart; closed-shell steps only)

Reactions of C=CC(=C)/C(=C/C)OC

| product | reaction energy (kJ/mol) | kind |
|---|---|---|
| C/C=C(\OC)C1=CCC1 | 26 ± 2 | ring closure (ring of 4) |
| C=C1/C(=C/C)OCC1C | -96 ± 2 |  |


Reactions of CN=C=C(C)CC(C)N

| product | reaction energy (kJ/mol) | kind |
|---|---|---|
| C=C(C)/C=N/C.CC=N | 32 ± 3 |  |
| C/C=C\C(C)=C=NC.N | 59 ± 3 | loss of ammonia |


Reactions of COC/C(Cl)=C1/CC1=O

| product | reaction energy (kJ/mol) | kind |
|---|---|---|
| CO/C=C(\Cl)C1=C(O)C1 | 34 ± 3 | [1,5] hydrogen shift |
| C=C(Cl)C1CC1=O.C=O | 8 ± 3 | loss of formaldehyde |
| C=C=C(Cl)COC.[C-]#[O+] | -49 ± 3 | retro-[2+1] cycloaddition |


Reactions of C=CO/C(Cl)=C\C

| product | reaction energy (kJ/mol) | kind |
|---|---|---|
| C=C[C@]1(Cl)O[C@@H]1C | 5 ± 2 |  |
| C#C.CCC(=O)Cl | 44 ± 2 | loss of acetylene |
| C=C.C=CC(=O)Cl | -1 ± 2 | loss of ethylene |
| C=COC#CC.Cl | 160 ± 2 | loss of hydrogen chloride |
| CC1CC=[O+][C-]1Cl | 119 ± 9 | ring closure (ring of 5) |
| C=CCl.CC=C=O | 39 ± 2 |  |
| C=CC(C)C(=O)Cl | -110 ± 2 | [1,3] shift of a group |